[1,3] hydrogen shift, calculated reaction energy (gas phase, electronic energies; closed-shell steps only; from a machine-learned potential)

reaction energy in kcal/mol
CC(=N)C(C)(C)C(C)=O → C=C(N)C(C)(C)C(C)=O: +3.4 ± 0.6
O=C1CC=C(Br)C(=S)C1=O → O=C1C(=S)C(Br)=CC=C1O: -9.6 ± 0.7
C/C=C(\N)C(O)(F)CCOC → CCC(=N)C(O)(F)CCOC: -0.7 ± 0.8
C=CC(=S)C(C)(C)C(C)N → C=C=C(S)C(C)(C)C(C)N: +13.7 ± 0.7
C/C(Cl)=N/C(F)C=N → C/C(Cl)=N/C(F)=C\N: -0.7 ± 0.6
CC(=S)[C@@H](O)[C@H](F)Br → C/C(S)=C(\O)C(F)Br: +1.3 ± 0.6
C=C(N)CC(C)(O)CC → CCC(C)(O)CC(C)=N: -1.2 ± 0.6
CC=C=C(O)C#N → C/C=C/C(=O)C#N: -25.4 ± 0.5
CCC1(OC(C)=N)COCN1 → C=C(N)OC1(CC)COCN1: +11.4 ± 0.8
CC(=S)C1(Br)CCCOP1 → C[C@@H]([S-])[C@]1(Br)CCC[O+]=P1: +37.0 ± 2.1
CS(=O)(=O)C1C=COC1 → C=S(=O)(O)C1C=COC1: +46.5 ± 0.6
C=C(C)C(C)=C=CC → C=C/C=C(\C)C(=C)C: -12.5 ± 0.3
C1=C2COCN=C2C1 → C1=C2COCNC2=C1: +39.8 ± 0.6
CC(O)/N=N/CS → CC(O)N/N=C/S: -3.4 ± 0.5
C=CC1=CC=C(N)C(F)C1=O → C=CC1=CCC(=N)C(F)C1=O: +3.5 ± 0.8